Isomers by computed energy, kJ/mol (gas phase, electronic energies; best shapes found; from a machine-learned potential, ±2 kJ/mol)

isomer,energy
C=C(C)C(Br)CC,0
C/C=C/C(Br)CC,3
CC/C=C(/Br)CC,12
C=CCC(Br)CC,13
CCC(Br)C1CC1,33
CC(CBr)C1CC1,38
CC[C@@H]1[C@H](C)[C@H]1Br,46

isomer,energy
N#CCCCC(Br)C(=O)O,0
N=C=CCCC(Br)C(=O)O,112
N=C1CCCC(Br)=C(O)O1,115
OC1(O)N=C=CCCC1Br,196